[R]C1CO1 with cyclopentadiene (addition): calculated barriers for 6 substituents R (gas phase, electronic energies; relative to separate molecules; closed-shell steps only; lowest routes found; from a machine-learned potential, ±3 kJ/mol)

R = carboxy: C1=CCC=C1.O=C(O)C1CO1 → O=C(O)[C@H]1O[C@@H]1[C@@H]1C=CCC1

| R | barrier relative to R = H (kJ/mol) | reaction energy (kJ/mol) |
|---|---|---|
| fluoro | -8 | -95 |
| carboxy | -7 | -97 |
| chloromethyl | -7 | -98 |
| H | 0 | -95 |
| trimethylsilyl | +4 | -98 |
| phenoxy | +11 | -96 |
(R = H: 224 kJ/mol)